Ring opening, calculated barrier and reaction energy (gas phase, electronic energies; from a machine-learned potential)

barrier, reaction energy in kcal/mol
- CC1=CC=CP(C)C1 → C=C(C)/C=C\C=P/C: 43.6 ± 0.6, +23.8 ± 0.6
- FC1=CC(F)O1 → O=C(F)/C=C\F: 25.8 ± 0.4, -34.6 ± 0.4
- CN1OC1(C)CO → C/C(CO)=[N+](\C)[O-]: 38.0 ± 0.5, -9.3 ± 0.5
- CNC1(C=O)C=C2CN=C21 → CN/C(C=O)=C/C1=C=NC1: 9.3 ± 0.7, -4.1 ± 2.1
- C/C=C(\C)C1=CCC1 → C=CC(=C)/C(C)=C/C: 38.0 ± 0.3, -4.5 ± 0.3
- C[C@H]1N=C(N)C=N[C@@H]1C=O → C\C=N/C(N)=C\N=C\C=O: 42.2 ± 0.7, +19.1 ± 0.7
- CC(=O)C1=CCC1(C)N → C=C/C(C(C)=O)=C(\C)N: 24.8 ± 0.6, -17.4 ± 0.6
- C#CC1(O)NC=C1OC → C#C/C(O)=C(\C=N)OC: 23.4 ± 0.6, -24.0 ± 0.6
- CC1NN=C1P → C/C=C(\P)N=N: 29.5 ± 0.4, -1.6 ± 0.4
- CN1OC=C1CN → C/N=C(/C=O)CN: 18.5 ± 0.5, -55.2 ± 0.5
- N#C[C@]1(Cl)CN2C(=C=N1)[C@H]2N → N#CC1(Cl)C[N-]C(C=[NH2+])=C=N1: 0.6 ± 0.8, -29.7 ± 2.1
- C=C1NC1CF → C=[C-]/[NH+]=C\CF: 48.0 ± 0.4, +28.9 ± 0.4
- CN1OC=C1CN → C/N=C(\C=O)CN: 24.0 ± 2.1, -51.6 ± 0.5